Calculated reaction energies (electronic energies, gas phase; reactants and products apart; from a machine-learned potential, ±0.6 kcal/mol)

O[C:1](CC1=CCC1)=[O:2].[FH:3] → O[C:1](CC1=CCC1)([OH:2])[F:3] (addition): broken F3–H4; formed C1–F3, O2–H4; ΔE = -1.0 kcal/mol

O=[C:1](CC1=CCC1)[OH:2].[FH:3] → O=[C:1](CC1=CCC1)[F:3].[OH2:2] (exchange): broken C1–O2, F3–H4; formed C1–F3, O2–H4; ΔE = 5.7 kcal/mol

O=C(O)C[C:2]1=[CH:1]CC1.[FH:3] → O=C(O)C[C:2]1([F:3])CC[CH2:1]1 (addition): broken F3–H4; formed C1–H4, C2–F3; ΔE = -19.7 kcal/mol

O=C(O)C[C:2]1=[CH:1]CC1.[FH:3] → O=C(O)C[C@@H:2]1CC[C@H:1]1[F:3] (addition): broken F3–H4; formed C1–F3, C2–H4; ΔE = -18.8 kcal/mol

O=C(O)C[C:1]1=CC[CH2:2]1.[FH:3] → O=C(O)C/[C:1](=C/C[CH3:2])[F:3] (two become one): broken C1–C2, F3–H4; formed C1–F3, C2–H4; ΔE = -21.0 kcal/mol